Calculated reaction energies (electronic energies, gas phase; products apart; closed-shell steps only; from a machine-learned potential, ±2 kJ/mol)

Reactions of C=C1C/C1=C(\Cl)OCC
1. CCCC1=C(C(=O)Cl)C1; energy change -94 kJ/mol  ([1,5] shift of a group)

Reactions of CCN1C=C(C)CN1
1. CC[N+]1=CC(C)C[N-]1; energy change 35 kJ/mol  (hydrogen shift)
2. C=C.CC1C=NNC1; energy change 50 kJ/mol  (loss of ethylene)
3. CC[NH+]1[C-]=C(C)CN1; energy change 200 kJ/mol  ([1,2] hydrogen shift)

Reactions of C=C/C=N\C(C)OC
1. C/C=N\C=C/COC; energy change 20 kJ/mol  ([1,5] shift of a group)
2. C/C=N/C=C\COC; energy change 4 kJ/mol  ([1,5] shift of a group)
3. C=CC/N=C/C.C=O; energy change 62 kJ/mol  (loss of formaldehyde)
4. C=CC/N=C\C.C=O; energy change 75 kJ/mol  (loss of formaldehyde)
5. CC/C=C\N=C/OC; energy change -16 kJ/mol  ([1,5] shift of a group)

Reactions of BC(=N)C(C)C
1. CC(C)[BH2-]C#[NH+]; energy change -8 kJ/mol  ([1,2] shift of a group)
2. C=CC.[BH3-]C#[NH+]; energy change 98 kJ/mol  (loss of propene)
3. B=C(N)C(C)C; energy change 97 kJ/mol  ([1,3] hydrogen shift)